Computed reactant, transition state and product (electronic energies, gas phase; machine-learned potential, ±0.6 kcal/mol)

CS(=O)(=O)OCCC#N → C=CC#N.CS(=O)(=O)O

Start (Å)
C 1.461 -0.057 -0.364
O 0.124 0.063 -0.882
S -0.868 -1.146 -0.601
C -2.362 -0.231 -0.588
O -0.858 -2.028 -1.715
O -0.590 -1.660 0.703
C 1.549 0.542 1.031
C 1.120 1.940 1.043
N 0.768 3.040 1.035
H 2.081 0.489 -1.069
H 1.769 -1.100 -0.341
H -2.335 0.469 0.240
H -3.162 -0.956 -0.463
H -2.458 0.283 -1.539
H 2.579 0.483 1.381
H 0.924 -0.030 1.714

Saddle point (Å), 43.4 kcal/mol above the start
C 1.734 0.370 -0.257
O 0.468 -0.580 -1.302
S -0.735 -1.219 -0.709
C -2.047 -0.063 -0.884
O -1.112 -2.436 -1.324
O -0.502 -1.333 0.764
C 1.371 0.408 1.105
C 0.759 1.614 1.593
N 0.225 2.575 1.955
H 1.589 1.236 -0.884
H 2.508 -0.314 -0.566
H -1.777 0.861 -0.381
H -2.930 -0.505 -0.431
H -2.203 0.099 -1.946
H 2.022 -0.107 1.801
H 0.371 -0.509 1.051

Product (Å), +4.2 kcal/mol from the start
C 2.873 -0.448 -0.237
O -0.205 0.006 -1.106
S -1.473 -0.545 -0.744
C -2.684 0.721 -0.874
O -1.951 -1.715 -1.388
O -1.484 -0.844 0.799
C 2.807 0.062 0.997
C 1.550 0.503 1.518
N 0.510 0.821 1.913
H 1.985 -0.513 -0.848
H 3.815 -0.802 -0.629
H -2.364 1.573 -0.281
H -3.632 0.338 -0.507
H -2.762 0.987 -1.924
H 3.673 0.143 1.636
H -0.922 -0.185 1.259

Bond lengths, start to saddle to product (Å; atoms in order): C1–O2 1.44, 1.90, 3.23; C7–H16 1.09, 1.36, 3.75; O6–H16 2.44, 1.23, 0.98


CC(=O)OCOS(C)(=O)=O → C=O.CC(=O)OS(C)(=O)=O (loss of formaldehyde)

Start (Å)
C 0.445 0.978 -0.984
O 1.037 -0.164 -1.548
S 2.016 -1.044 -0.636
C 0.918 -2.256 0.004
O 2.906 -1.666 -1.545
O 2.490 -0.229 0.431
O -0.625 0.529 -0.156
C -1.351 1.538 0.384
C -2.414 1.014 1.299
O -1.126 2.693 0.145
H 0.061 1.563 -1.812
H 1.160 1.540 -0.391
H 1.523 -2.935 0.599
H 0.467 -2.779 -0.833
H 0.170 -1.759 0.612
H -2.894 0.139 0.870
H -3.139 1.798 1.488
H -1.952 0.721 2.241

Saddle point (Å), 42.3 kcal/mol above the start
C -0.134 1.578 -1.690
O -0.065 -0.670 -1.589
S 0.984 -0.966 -0.615
C 0.519 -2.480 0.159
O 2.296 -1.142 -1.156
O 0.964 0.045 0.484
O -0.930 1.814 -0.786
C -0.188 1.582 0.971
C -1.317 0.812 1.519
O 0.540 2.433 1.217
H -0.489 1.515 -2.717
H 0.942 1.566 -1.509
H 1.265 -2.712 0.913
H 0.500 -3.251 -0.607
H -0.463 -2.365 0.608
H -1.643 0.076 0.795
H -2.119 1.515 1.735
H -0.970 0.333 2.431

Product (Å), +22.1 kcal/mol from the start
C -1.058 1.965 -1.972
O 0.294 -0.462 -1.308
S 1.253 -1.002 -0.398
C 0.587 -2.445 0.355
O 2.577 -1.281 -0.813
O 1.369 -0.008 0.836
O -1.959 1.983 -1.169
C 0.419 1.054 1.031
C -0.943 0.585 1.408
O 0.821 2.163 0.957
H -1.169 1.484 -2.952
H -0.085 2.431 -1.756
H 1.263 -2.753 1.147
H 0.538 -3.205 -0.420
H -0.403 -2.227 0.739
H -1.377 0.027 0.581
H -1.568 1.443 1.620
H -0.865 -0.066 2.279

Bond lengths, start to saddle to product (Å; atoms in order): C1–O2 1.41, 2.25, 2.86; O7–C8 1.35, 1.92, 3.37; O6–C8 4.23, 1.98, 1.44


O=C(S)C1COC1 → OC(=S)C1COC1 ([1,3] hydrogen shift)

Start (Å)
O -1.868 -0.458 -0.839
C -0.676 -0.520 -0.985
S 0.110 -1.631 -2.140
C 0.321 0.279 -0.191
C 0.673 -0.332 1.185
O 0.219 0.845 1.869
C -0.241 1.440 0.636
H -1.044 -2.175 -2.546
H 1.192 0.518 -0.796
H 1.731 -0.524 1.354
H 0.085 -1.211 1.452
H 0.222 2.409 0.461
H -1.326 1.515 0.602

Saddle point (Å), 31.4 kcal/mol above the start
O -1.433 0.537 -1.336
C -1.121 -0.354 -0.489
S -2.002 -1.775 -0.767
C -0.067 -0.144 0.536
C 1.361 -0.514 0.067
O 1.848 0.793 0.408
C 0.515 1.266 0.690
H -2.228 -0.470 -1.738
H -0.345 -0.630 1.466
H 1.438 -0.712 -1.003
H 1.854 -1.300 0.632
H 0.165 1.968 -0.065
H 0.444 1.703 1.683

Product (Å), +2.1 kcal/mol from the start
O -1.034 0.235 -1.531
C -1.131 -0.566 -0.462
S -2.304 -1.683 -0.298
C -0.038 -0.313 0.516
C 1.400 -0.346 -0.048
O 1.658 1.000 0.387
C 0.299 1.159 0.834
H -1.762 0.005 -2.124
H -0.186 -0.935 1.390
H 1.457 -0.439 -1.131
H 2.065 -1.063 0.431
H -0.242 1.887 0.230
H 0.247 1.425 1.888

Changing bonds at start, saddle and product (Å; atoms numbered as listed): S3–H8 1.34, 1.64, 2.54; O1–H8 2.56, 1.34, 0.97